Computed reactions, easiest found (gas phase, no zero-point energy; from a machine-learned potential, ±0.6 kcal/mol)

Start: S=C1CNNC(=S)S1

| product | reaction energy (kcal/mol) | barrier (kcal/mol) | kind |
|---|---|---|---|
| S=C1CNN=C(S)S1 | 5 | 37 | [1,3] hydrogen shift |
| S=C=NNCC(=S)S | 18 | 59 |  |
| N=CC(=S)SC(=N)S | 3 | 63 |  |
| S=C1NNC=C(S)S1 | 11 | 64 | [1,3] hydrogen shift |